Loss of hydrogen bromide: 12 computed examples (gas phase, no zero-point energy; closed-shell steps only; ±0.6 kcal/mol)

barrier in kcal/mol
ClC1=C2C[C@H]2[C@H](Br)O1 | Br.ClC1=C2CC2=CO1 | 39.2
CC[C@H](N)[C@@](O)([SiH3])Br | Br.CCC(N)C(=O)[SiH3] | 26.0
O[C@H]1CCS[C@]1(F)Br | Br.OC1=C(F)SCC1 | 38.5
N[C@H](Br)[C@@](N)(S)[C@H](O)CF | Br.N[C@@H]1S[C@@]1(N)[C@H](O)CF | 13.4
N[C@](NO)(O[SiH3])[C@H](O)Br | Br.NC(C=O)(NO)O[SiH3] | 39.3
NC1(CCBr)CN1 | Br.C=CC1(N)CN1 | 57.9
C=COC(N)(Cl)Br | Br.C=COC(=N)Cl | 19.6
BrC1N=NCO1 | Br.c1nnco1 | 32.1
C/C=C(/CBr)C(O)CC | Br.C=CC(=C)C(O)CC | 51.6
O=CCC#CC(O)Br | Br.O=CC#CCC=O | 36.0
OC(Br)(CN1CO1)OS | Br.O=C(CN1CO1)OS | 29.7
CO[C@]1(Br)C[C@@]1(O)S | Br.C=C(OC)C(O)=S | 26.0